Easiest reactions found, calculated (gas phase, no zero-point energy; reactants and products apart; closed-shell steps only; machine-learned potential)

Reactions of CCCC(C)(N)N(C)C
  CCCC(C)=N.CNC   Ea = 53.7 ± 0.6 kcal/mol; ΔE = 12.7 ± 0.6 kcal/mol  (loss of dimethylamine)
  CC/C=C(\C)N.CNC   Ea = 70.1 ± 0.6 kcal/mol; ΔE = 17.0 ± 0.6 kcal/mol  (loss of dimethylamine)
  C.CCCC(=N)N(C)C   Ea = 77.4 ± 0.7 kcal/mol; ΔE = 3.7 ± 0.6 kcal/mol  (loss of methane)
  CC(=N)N(C)C.CCC   Ea = 98.1 ± 0.6 kcal/mol; ΔE = 5.4 ± 0.6 kcal/mol

Reactions of CC[C@@](C)(F)[C@@](C)(O)OC
  CCC(C)(F)C(C)=O.CO   Ea = 44.0 ± 0.7 kcal/mol; ΔE = 10.3 ± 0.7 kcal/mol  (loss of methanol)
  CCC(C)F.COC(C)=O   Ea = 82.3 ± 0.7 kcal/mol; ΔE = -1.7 ± 0.7 kcal/mol

Reactions of C=C(S)C1=CC1.C=CC1(N)CO1
  NC1(CCCC(=S)C2=CC2)CO1   Ea = 22.9 ± 0.9 kcal/mol; ΔE = -27.2 ± 0.8 kcal/mol  (addition)
  N[C@@]1([C@@H]2CCC(S)=C3C[C@H]32)CO1   Ea = 24.6 ± 0.8 kcal/mol; ΔE = -48.3 ± 0.8 kcal/mol  ([4+2] cycloaddition)
  C[C@@H](CC(=S)C1=CC1)[C@]1(N)CO1   Ea = 31.7 ± 0.8 kcal/mol; ΔE = -28.6 ± 0.8 kcal/mol  (addition)
  C=C(S[C@@H](C)[C@@]1(N)CO1)C1=CC1   Ea = 45.6 ± 2.2 kcal/mol; ΔE = -22.7 ± 0.8 kcal/mol  (addition)
  C=C(SCCC1(N)CO1)C1=CC1   Ea = 51.9 ± 0.9 kcal/mol; ΔE = -24.2 ± 0.8 kcal/mol  (addition)

Reactions of CCC(F)(CC)N[SiH3]
  CCC(=N)CC.F[SiH3]   Ea = 27.1 ± 0.6 kcal/mol; ΔE = -5.8 ± 0.6 kcal/mol
  C/C=C(\CC)N[SiH3].F   Ea = 42.1 ± 0.6 kcal/mol; ΔE = 17.5 ± 0.6 kcal/mol  (loss of hydrogen fluoride)
  C/C=C(/CC)N[SiH3].F   Ea = 42.2 ± 0.6 kcal/mol; ΔE = 17.3 ± 0.6 kcal/mol  (loss of hydrogen fluoride)
  CCC1(F)CC[SiH2]N1.[H][H]   Ea = 72.3 ± 0.6 kcal/mol; ΔE = 9.4 ± 0.6 kcal/mol  (loss of hydrogen)
  CCC(N)(F)CC[SiH3]   Ea = 75.2 ± 0.6 kcal/mol; ΔE = 11.5 ± 0.6 kcal/mol
  C/C=C(\F)CC.N[SiH3]   Ea = 83.9 ± 0.6 kcal/mol; ΔE = 22.5 ± 0.6 kcal/mol

Reactions of C/C=C/C(C)(N)CF
  C/C=C/C(C)=N.CF   Ea = 73.9 ± 2.1 kcal/mol; ΔE = 16.0 ± 0.6 kcal/mol  (loss of fluoromethane)
  C=CC.CC(=N)CF   Ea = 76.6 ± 2.1 kcal/mol; ΔE = 18.8 ± 0.6 kcal/mol  (loss of propene)
  C=C/C=C(/C)CF.N   Ea = 77.3 ± 0.6 kcal/mol; ΔE = 15.2 ± 0.6 kcal/mol  (loss of ammonia)
  CC[C@@H]1N[C@@]1(C)CF   Ea = 80.0 ± 0.6 kcal/mol; ΔE = 10.3 ± 0.6 kcal/mol
  C=C/C=C(\C)CF.N   Ea = 82.5 ± 0.6 kcal/mol; ΔE = 14.3 ± 0.6 kcal/mol  (loss of ammonia)

Reactions of CC1=C([C@@H](C)Cl)O[C@H](Cl)C1
  Cc1ccoc1C(C)Cl.Cl   Ea = 39.0 ± 0.7 kcal/mol; ΔE = 3.9 ± 0.7 kcal/mol  (loss of hydrogen chloride)
  C=C1CC(Cl)O/C1=C\C.Cl   Ea = 42.1 ± 0.7 kcal/mol; ΔE = 17.5 ± 0.7 kcal/mol  (loss of hydrogen chloride)
  C=CC1=C(C)CC(Cl)O1.Cl   Ea = 50.7 ± 0.8 kcal/mol; ΔE = 15.8 ± 0.7 kcal/mol  (loss of hydrogen chloride)
  C/C=C1/OC(Cl)C=C1C.Cl   Ea = 51.3 ± 0.7 kcal/mol; ΔE = 14.9 ± 0.7 kcal/mol  (loss of hydrogen chloride)
  C/C=C1\OC(Cl)C=C1C.Cl   Ea = 52.0 ± 0.7 kcal/mol; ΔE = 11.7 ± 0.7 kcal/mol  (loss of hydrogen chloride)
  C/C(CC=O)=C(/Cl)C(C)Cl   Ea = 66.6 ± 0.8 kcal/mol; ΔE = 7.0 ± 0.7 kcal/mol

Reactions of C[C@@](N)(Cl)S[C@@H](O)C=O
  CC(=N)SC(O)C=O.Cl   Ea = 16.7 ± 0.7 kcal/mol; ΔE = 9.5 ± 0.6 kcal/mol  (loss of hydrogen chloride)
  CC(=N)Cl.O=CC(O)S   Ea = 35.3 ± 0.6 kcal/mol; ΔE = 14.3 ± 0.6 kcal/mol
  C[C@@](N)(Cl)S[C@H]1O[C@@H]1O   Ea = 51.4 ± 0.6 kcal/mol; ΔE = 18.0 ± 0.6 kcal/mol

Reactions of CC(F)(P)C/C=C(/O)F
  CC(F)(P)CC=C=O.F   Ea = 48.3 ± 0.6 kcal/mol; ΔE = 7.8 ± 0.6 kcal/mol  (loss of hydrogen fluoride)
  CC(=P)C/C=C(/O)F.F   Ea = 50.5 ± 0.6 kcal/mol; ΔE = 12.3 ± 0.6 kcal/mol  (loss of hydrogen fluoride)